Calculated reaction path (gas phase, no zero-point energy; from a machine-learned potential, ±0.7 kcal/mol)

C/C(C=O)=N/CC(C)(O)F → CC(=C/O)/N=C/C(C)(O)F ([1,5] hydrogen shift)

20
reactant, positions in Å
C 0.42 1.07 -2.85
C -0.31 0.68 -1.60
C -1.81 0.75 -1.70
O -2.55 0.84 -0.75
N 0.34 0.32 -0.57
C -0.31 -0.10 0.66
C 0.70 -0.91 1.46
C 0.25 -1.21 2.86
O 1.92 -0.29 1.49
F 0.84 -2.13 0.79
H 0.13 0.42 -3.68
H 0.17 2.09 -3.15
H 1.49 0.99 -2.69
H -2.22 0.74 -2.73
H -0.60 0.78 1.23
H -1.21 -0.70 0.49
H -0.68 -1.77 2.85
H 0.11 -0.29 3.42
H 1.02 -1.81 3.35
H 2.06 0.06 0.60

20
transition state, 36.6 kcal/mol above the reactant
C 0.40 1.31 -2.80
C -0.31 0.76 -1.61
C -1.65 0.32 -1.70
O -2.29 -0.17 -0.71
N 0.39 0.32 -0.58
C -0.20 -0.05 0.59
C 0.67 -0.90 1.48
C 0.20 -0.97 2.91
O 1.99 -0.48 1.46
F 0.62 -2.20 0.96
H -0.15 1.12 -3.72
H 0.53 2.38 -2.70
H 1.39 0.86 -2.88
H -2.06 0.16 -2.70
H -0.80 0.70 1.10
H -1.41 -0.47 0.09
H -0.82 -1.35 2.94
H 0.23 0.03 3.35
H 0.85 -1.63 3.47
H 2.17 -0.21 0.55

20
product, +5.2 kcal/mol relative to the reactant
C 0.06 1.72 -2.29
C -0.45 0.47 -1.64
C -1.53 -0.19 -2.07
O -2.02 -1.37 -1.60
N 0.38 -0.06 -0.62
C -0.12 -0.21 0.54
C 0.71 -0.89 1.61
C 0.69 -0.20 2.95
O 1.99 -1.10 1.20
F 0.05 -2.13 1.77
H -0.61 2.02 -3.10
H 0.12 2.53 -1.57
H 1.06 1.56 -2.70
H -2.11 0.18 -2.91
H -1.13 0.09 0.81
H -1.42 -1.72 -0.94
H -0.33 -0.10 3.31
H 1.15 0.78 2.86
H 1.26 -0.80 3.65
H 1.99 -1.04 0.23

Bond lengths, start to saddle to product (Å; atoms in order): C6–H16 1.09, 1.38, 2.49; O4–H16 2.39, 1.22, 0.96